Computed reactions and their energies (electronic energies, gas phase; closed-shell steps only; machine-learned potential)

From CCC1=CCPC1=O
→ CCC1=CCP=C1O: energy change 4.0 ± 0.6 kcal/mol
→ CCC(=C=O)CC=P: energy change 32.2 ± 0.6 kcal/mol
→ CCC1=C([O-])[PH+]=CC1: energy change 59.7 ± 2.1 kcal/mol
→ CCC1=CC=[PH]=C1O: energy change 11.5 ± 0.6 kcal/mol

From C[C@@H]1[C@H](C)P[C@@H]1C=C=NO
→ C[C@H]1[C@H]2C[C]N(O)P2[C@H]1C: energy change -3.8 ± 0.7 kcal/mol
→ C=CC(C)P/C=C/C=N\O: energy change -13.6 ± 0.7 kcal/mol
→ C[C@@H]1[C@H](C)P[C@@H]1/C=C\N=O: energy change -2.8 ± 0.7 kcal/mol